Calculated relative energies of isomers, kcal/mol (gas phase, no zero-point energy; best shapes found; from a machine-learned potential, ±0.6 kcal/mol)

CC1CN=C2CCC=C2N1 < CC1CN=C2CCCC2=N1 < CC1C=NC2=C(CCC2)N1 < CN1CC=NC2=C1CCC2 < CC1=N[C@@]23CCC[C@@H]2N3C1 < CC1=[NH+][C-]2CCCC2=NC1 < C=NC1=C(/N=C/C)CCC1
0.0, 1.5, 5.5, 12.4, 14.4, 23.0, 24.8

B/C=N\C(=C)CC < B/C=N\C(C)=C/C < CCC1(C)[BH-]2C=[N+]21
0.0, 0.5, 1.6

CCC1CCCN1C < C=NCCCCCC < C/C=C/CCCNC < C/C=C\CCCNC
0.0, 10.7, 14.8, 15.9

O=C1NCCSC1O < O=CC(=O)NCCS < OC1=NCCSC1O < C=CSC(O)C(=N)O < O[C@@]12NCCS[C@@H]1O2 < O/C=C(\O)NCC=S
0.0, 7.6, 12.5, 26.5, 29.7, 43.5